Easiest reactions found, calculated (gas phase, electronic energies; relative to the pair in contact; ±3 kJ/mol)

CC(C)(C)CC=O.[C-]#N
→ CC(C)(C)CC([O-])C#N: barrier 31 kJ/mol   reaction energy +3 kJ/mol
→ CC(C)(C)C([O-])CC#N: barrier 246 kJ/mol   reaction energy +7 kJ/mol
→ [CH-]=NC(=O)CC(C)(C)C: barrier 249 kJ/mol   reaction energy +130 kJ/mol
→ CC(C)(C)C[CH-]OC#N: barrier 277 kJ/mol   reaction energy +190 kJ/mol
→ CC(C)(C)CC([O-])=C=N: barrier 329 kJ/mol   reaction energy +106 kJ/mol